Calculated reactions (gas phase, no zero-point energy; reactants and products apart; closed-shell steps only)

COc1ccc(C[C:1]#[N:2])cc1.C[NH2:3] → COc1ccc(C[C:1](=[NH:2])[NH:3]C)cc1 (addition): broken N3–H4; formed C1–N3, N2–H4; activation energy 211 ± 4 kJ/mol, ΔE -65 ± 4 kJ/mol

COc1ccc(CC#N)[cH:1][cH:2]1.C[NH2:3] → COC1=CC=C(CC#N)[CH:1]([NH:3]C)[CH2:2]1 (addition): broken N3–H4; formed C1–N3, C2–H4; activation energy 251 ± 4 kJ/mol, ΔE +44 ± 4 kJ/mol

CC#CC1=N[Si@@H](Br)[C@H:1]([NH2:2])[CH2:3]C1 → CC#CC1=N[SiH](Br)[CH:1]=[CH:3]C1.[NH3:2] (loss of ammonia): broken C1–N2, C3–H4; formed N2–H4; activation energy 299 ± 3 kJ/mol, ΔE +44 ± 3 kJ/mol

CC/C(=C/[CH3:1])[C@@H:2]1[C@@H](C)[C@H:3]1C → CC/C(C=[CH2:1])=[CH:2]\C(C)[CH2:3]C (rearrangement): broken C1–H4, C2–C3; formed C3–H4; activation energy 267 ± 2 kJ/mol, ΔE -31 ± 2 kJ/mol

C/C=C(/CC)[C@@H:1]1[C@@H:2](C)[C@H:3]1C → C/C=C(CC)\[CH:1]=[C:3](/C)[CH2:2]C (rearrangement): broken C1–C2, C3–H4; formed C2–H4; activation energy 291 ± 9 kJ/mol, ΔE -37 ± 2 kJ/mol

Cc1c[c:3](Cl)s[n:4]1.NC/[CH:1]=[CH:2]/[SiH3] → CC1=C[C@@:3]2(Cl)S[N:4]1[C@H:2]([SiH3])[C@H:1]2CN ([4+2] cycloaddition): formed C1–C3, C2–N4; activation energy 166 ± 4 kJ/mol, ΔE +42 ± 4 kJ/mol

C[c:3]1cc(Cl)s[n:4]1.N[CH2:1]/C=[CH:2]/[SiH3] → C[C@:3]1([C@@H:2]([SiH3])/C=[CH:1]/N)C=C(Cl)S[NH:4]1 (addition): broken C1–H5; formed C2–C3, H5–N4; activation energy 177 ± 4 kJ/mol, ΔE +22 ± 4 kJ/mol

Cc1c[c:2](Cl)s[n:3]1.NC/C=C/[SiH3:1] → CC1=C[CH:2](Cl)S[N:3]1[SiH2:1]/C=C/CN (addition): broken Si1–H4; formed Si1–N3, H4–C2; activation energy 210 ± 4 kJ/mol, ΔE -88 ± 4 kJ/mol

Cc1ns[c:4](Cl)[cH:3]1.NC/[CH:1]=C/[SiH3:2] → CC1=NS[C@@H:4](Cl)[C@@H:3]1[C@@H:1](C=[SiH2:2])CN (addition): broken Si2–H5; formed C1–C3, H5–C4; activation energy 212 ± 4 kJ/mol, ΔE +58 ± 4 kJ/mol

C=C(c1ccc(F)cc1)[CH:3]1[CH2:1][O:2]1 → C=C(c1ccc(F)cc1)[CH2:3][CH:1]=[O:2] (rearrangement): broken C1–H4, O2–C3; formed C3–H4; activation energy 216 ± 9 kJ/mol, ΔE -92 ± 4 kJ/mol

C=C(c1ccc(F)cc1)[CH:3]1[CH2:1][O:2]1 → C=C(c1ccc(F)cc1)[C:3]([CH3:1])=[O:2] (rearrangement): broken C1–O2, C3–H4; formed C1–H4; activation energy 263 ± 9 kJ/mol, ΔE -121 ± 4 kJ/mol

Fc1ccc(C([CH:3]2[CH2:1][O:2]2)=[CH2:4])cc1 → Fc1ccc(/C(=[CH:3]/[CH:1]=[O:2])[CH3:4])cc1 (rearrangement): broken C1–H5, O2–C3; formed C4–H5; activation energy 266 ± 9 kJ/mol, ΔE -109 ± 4 kJ/mol

O=[C:1]1N=CCO[C:2](CF)([Cl:3])[O:4]1 → O=[C:1](/N=C\CO[C:2](CF)=[O:4])[Cl:3] (rearrangement): broken C1–O4, C2–Cl3; formed C1–Cl3; activation energy 143 ± 3 kJ/mol, ΔE -50 ± 3 kJ/mol

O=[C:1]1N=C[CH2:2]OC(Cl)(CF)[O:3]1 → O=[C:1]=N/C=[CH:2]\OC(Cl)(CF)[OH:3] (rearrangement): broken C1–O3, C2–H4; formed O3–H4; activation energy 194 ± 3 kJ/mol, ΔE -11 ± 3 kJ/mol

F[CH2:3][C:2]1(Cl)OCC=NC(=[O:1])[O:4]1 → F/[CH:3]=[C:2](\Cl)OC/C=N\C([OH:1])=[O:4] (rearrangement): broken C2–O4, C3–H5; formed O1–H5; activation energy 206 ± 3 kJ/mol, ΔE +37 ± 3 kJ/mol

F[CH2:3][C:2]1(Cl)OCC=NC(=[O:1])[O:4]1 → F/[CH:3]=[C:2](/Cl)OC/C=N\C([OH:1])=[O:4] (rearrangement): broken C2–O4, C3–H5; formed O1–H5; activation energy 224 ± 3 kJ/mol, ΔE +43 ± 3 kJ/mol

O=C1OC(Cl)(CF)O[CH2:2]C=[N:1]1 → O=C1OC(Cl)(CF)O[CH:2]=C[NH:1]1 (rearrangement): broken C2–H3; formed N1–H3; activation energy 298 ± 3 kJ/mol, ΔE -48 ± 3 kJ/mol

FCC1(Cl)OC(=[O:1])N=C[CH2:2]O1 → FCC1(Cl)OC([OH:1])=NC=[CH:2]O1 ([1,5] hydrogen shift): broken C2–H3; formed O1–H3; activation energy 328 ± 3 kJ/mol, ΔE +7 ± 3 kJ/mol

C([CH2:1]C1CC1)#[N:2].[CH2:3]=[PH:4] → C(=[CH:1]C1CC1)=[N:2][PH:4][CH3:3] (addition): broken C1–H5; formed N2–P4, H5–C3; activation energy 110 ± 3 kJ/mol, ΔE -31 ± 2 kJ/mol

C([CH2:1]C1CC1)#[N:2].[CH2:3]=[PH:4] → C(=[CH:1]C1CC1)=[N:2][CH2:3][PH2:4] (addition): broken C1–H5; formed N2–C3, H5–P4; activation energy 152 ± 2 kJ/mol, ΔE +33 ± 2 kJ/mol

C1CC1C[C:1]#[N:2].C=[PH:3] → C=[P:3][C:1](CC1CC1)=[NH:2] (addition): broken P3–H4; formed C1–P3, N2–H4; activation energy 169 ± 2 kJ/mol, ΔE -31 ± 2 kJ/mol

C1CC1C[C:1]#[N:2].[CH2:3]=[PH:4] → C1CC1C[C:1]12[N:2]=[PH:4]1[CH2:3]2 (two become one): formed C1–C3, C1–P4, N2–P4; activation energy 201 ± 2 kJ/mol, ΔE -58 ± 2 kJ/mol

CC(C)(C)C[C:1]#[N:2].CC(C=[CH2:4])=[CH2:3] → CC1=C[CH2:4][N:2]=[C:1](CC(C)(C)C)[CH2:3]1 ([4+2] cycloaddition): formed C1–C3, N2–C4; activation energy 134 ± 4 kJ/mol, ΔE -82 ± 4 kJ/mol

CO[CH:4]=[CH2:3].ClC[CH2:1]C#[N:2] → CO[CH:4]([N:2]=C=[CH:1]CCl)[CH3:3] (addition): broken C1–H5; formed N2–C4, H5–C3; activation energy 159 ± 3 kJ/mol, ΔE +17 ± 3 kJ/mol

CO[CH:4]=[CH2:3].ClC[CH2:1]C#[N:2] → CO[CH2:4][CH2:3][N:2]=C=[CH:1]CCl (addition): broken C1–H5; formed N2–C3, H5–C4; activation energy 220 ± 3 kJ/mol, ΔE +38 ± 3 kJ/mol

CO/[CH:4]=C\C=[CH2:3].C[C:1]#[N:2] → CO[CH:4]1C=C[CH2:3][C:1](C)=[N:2]1 ([4+2] cycloaddition): formed C1–C3, N2–C4; activation energy 128 ± 3 kJ/mol, ΔE -91 ± 3 kJ/mol

C([CH3:1])#[N:2].C=C/[CH:3]=[CH:4]\OC → C=C[CH2:3][CH:4](OC)[N:2]=C=[CH2:1] (addition): broken C1–H5; formed N2–C4, H5–C3; activation energy 188 ± 3 kJ/mol, ΔE +42 ± 3 kJ/mol

C([CH3:1])#[N:2].C=C/[CH:3]=[CH:4]\OC → C=C[CH:3]([N:2]=C=[CH2:1])[CH2:4]OC (addition): broken C1–H5; formed N2–C3, H5–C4; activation energy 219 ± 3 kJ/mol, ΔE +62 ± 3 kJ/mol

C=[CH:3]/C=[CH:4]\OC.C[C:1]#[N:2] → C=[C:3]=C[CH:4](OC)/[N:2]=[CH:1]/C (addition): broken C3–H5; formed C1–H5, N2–C4; activation energy 244 ± 3 kJ/mol, ΔE +62 ± 3 kJ/mol

CO/[CH:3]=C\C=[CH2:2].N#C[CH3:1] → CO[CH2:3]/C=C\[CH2:2][CH2:1]C#N (addition): broken C1–H4; formed C1–C2, H4–C3; activation energy 247 ± 9 kJ/mol, ΔE -63 ± 3 kJ/mol

C1CC1C[C:1]#[N:2].c1cc[cH:4]c([OH:3])c1 → C1=CC(=[O:3])[CH:4]([C:1](CC2CC2)=[NH:2])C=C1 (addition): broken O3–H5; formed C1–C4, N2–H5; activation energy 133 ± 4 kJ/mol, ΔE +56 ± 4 kJ/mol

FCC[C:1]#[N:2].[BrH:3] → FCC[C:1](=[NH:2])[Br:3] (addition): broken Br3–H4; formed C1–Br3, N2–H4; activation energy 126 ± 2 kJ/mol, ΔE -23 ± 2 kJ/mol

FCCC#[N:1].[BrH:2] → FCC[C][NH:1][Br:2] (addition): broken Br2–H3; formed N1–Br2, N1–H3; activation energy 167 ± 2 kJ/mol, ΔE +156 ± 2 kJ/mol

N#CC[CH2:1][F:2].[BrH:3] → N#CC[CH2:1][Br:3].[FH:2] (exchange): broken C1–F2, Br3–H4; formed C1–Br3, F2–H4; activation energy 229 ± 2 kJ/mol, ΔE -33 ± 2 kJ/mol

FCC[C:1]#[N:2].[BrH:3] → FCC/[CH:1]=[N:2]\[Br:3] (addition): broken Br3–H4; formed C1–H4, N2–Br3; activation energy 323 ± 2 kJ/mol, ΔE +72 ± 2 kJ/mol